Isomers by computed energy, kcal/mol (electronic energies, gas phase; best shapes found)

CC([O-])CO  0.0
CC(O)C[O-]  1.1 ± 0.2
[CH2-]C(O)CO  28.2 ± 0.3
C[C-](O)CO  36.2 ± 0.2
CC(O)[CH-]O  36.3 ± 0.2

CSC1=NCCCC1F  0.0
CS/C(=C\F)N1CCC1  39.5 ± 0.6
CSCCCN=C=CF  43.3 ± 0.6

CC(C)CNC1=NCC1(C)O  0.0
C=C(O)/C(=N\C)NCC(C)C  0.2 ± 0.8
C=N/C(NCC(C)C)=C(\C)O  4.2 ± 0.8

CN1C[C@@H](Cl)[C@@H](Cl)[C@H]1Cl  0.0
CN1CCC(Cl)(Cl)C1Cl  2.1 ± 0.6
C/N=C/C(Cl)(Cl)CCCl  10.0 ± 0.7
CN(C=C(Cl)Cl)CCCl  22.6 ± 0.7

FC12CCP(CN1)SC2  0.0
C=NC1(F)CCPSC1  14.1 ± 0.6
C=NC(C)(F)CCP=S  20.6 ± 0.6
FC1(CS)CCPC=N1  26.0 ± 0.6
C=NC(C)(F)CSP=C  31.9 ± 0.6
C=NC(F)(CS)CC=P  47.9 ± 0.6
C=[N+]1PCCC1(F)C[S-]  55.0 ± 0.7

CC(N)C(=O)/C=C/F  0.0
C[C@@H](N)C1=C[C@H](F)O1  21.1 ± 0.6
C[C@H]1N[C@@]12C[C@H](F)O2  21.9 ± 0.6
CC(N)C1=[O+][C-](F)C1  63.7 ± 0.6

CC#CC(=N)CO  0.0
CC#C/C(C)=N\O  24.5 ± 0.5
CC#C/C(C)=[NH+]/[O-]  32.1 ± 0.5
CC#C/C(C)=[NH+]\[O-]  35.3 ± 0.5
C=C1NO/C1=C/C  36.8 ± 0.5
C=C(C#CC)NO  40.8 ± 0.5

CBC/C(=C\C)C(C)=C=CS  0.0
CBC/C(CC)=C(\C)C#CS  2.6 ± 0.8
CBC/C(=C/C)C(C)=C=CS  3.6 ± 0.8
CBCC1(C(C)=C=CS)CC1  9.5 ± 0.8

CC1=C(C)C(=O)OCN1  0.0
C=N/C(C)=C(/C)C(=O)O  10.8 ± 0.6
CC(=C=O)/C(C)=N\CO  34.3 ± 0.6

CC1(C)CCC2(CN2)S1  0.0
CCC(C)(C)SC1=NC1  18.2 ± 0.6
CCC(C)(C)SC1=CN1  54.1 ± 0.6